Computed reactions, easiest found (gas phase, no zero-point energy; relative to separate molecules; machine-learned potential, ±3 kJ/mol)

FC1=C2SN2S1.N=C/C=N\O

| product | barrier (kJ/mol) | reaction energy (kJ/mol) | kind |
|---|---|---|---|
| N=C[C@@H](N=O)[C@]1(F)SN2S[C@H]21 | 57 | -189 | addition |
| O/N=C\C=N\SN1C=C(F)S1 | 116 | -241 |  |